Calculated reactions, lowest barriers found (electronic energies, gas phase; reactants and products apart; closed-shell steps only; machine-learned potential)

reaction, barrier, reaction energy (kcal/mol)
C/N=C\C1CNCO1 >> C=NCC(O)/C=N\C  58.7 ± 0.6  6.6 ± 0.6
C/N=C\C1CNCO1 >> C=N/C=C\CNCO  67.6 ± 0.6  5.6 ± 0.6
C/N=C\C1CNCO1 >> C=N/C=C/CNCO  67.8 ± 0.6  5.4 ± 0.6
C/N=C\C1CNCO1 >> C=NCOC/C=N\C  100.7 ± 0.6  16.4 ± 0.6
C=C(N)CPC.C=CCON >> CP/C=C(\N)CC(C)CON  32.1 ± 0.8  -29.7 ± 0.8
C=C(N)CPC.C=CCON >> CPCC(C)(N)C/C=C/ON  42.8 ± 0.8  -22.2 ± 0.8
C#CCC1CC(=O)CN(C)N1 >> C#CCC(CC(=C)[O-])/[NH+]=N/C  62.6 ± 2.1  56.6 ± 0.8
COC[O+]1CC1Cl >> C[O+]1COCC1Cl  12.1 ± 0.5  -20.2 ± 0.5
COC[O+]1CC1Cl >> C[O+]1COC(Cl)C1  22.6 ± 0.5  -23.4 ± 0.5
COC[O+]1CC1Cl >> COC/[O+]=C/CCl  29.9 ± 0.5  -23.2 ± 0.5
COC[O+]1CC1Cl >> COC/[O+]=C(\C)Cl  35.9 ± 0.5  -33.0 ± 0.5
COC[O+]1CC1Cl >> COC/[O+]=C\CCl  36.5 ± 0.5  -19.8 ± 0.5
COC[O+]1CC1Cl >> C/[O+]=C\OC(C)Cl  41.6 ± 0.5  -44.5 ± 0.5
C=N/C(C=S)=N/SCF >> FCSN1CN=C1C=S  31.0 ± 0.6  7.6 ± 0.6
CCC(=O)C1=CB(C)CC1 >> CCC(=[OH+])C1=CC[B-](C)=C1  61.2 ± 0.8  45.6 ± 2.1
CCC(=O)C1=CB(C)CC1 >> C/C=C(\O)C1=CB(C)CC1  73.1 ± 0.7  7.0 ± 0.7
CCC(=O)C1=CB(C)CC1 >> CB1CCC2(CCC2=O)C1  74.9 ± 2.1  10.0 ± 0.7
C=C1OC1(P)C(=S)CN >> NCC(=S)C1(P)CC1=O  19.0 ± 2.1  -11.5 ± 0.6
C=C1OC1(P)C(=S)CN >> C=C(O)C(=P)C(=S)CN  38.0 ± 2.1  -25.4 ± 0.6
C=C1OC1(P)C(=S)CN >> C=C1NCC(=S)C1(O)P  40.4 ± 0.6  -35.3 ± 0.6
C=C1OC1(P)C(=S)CN >> C=C1OC1(P)/C(S)=C\N  56.0 ± 0.6  -4.4 ± 0.6
C=C1OC1(P)C(=S)CN >> C=C(P)C(=O)C(=S)CN  61.0 ± 0.7  -28.2 ± 0.6
C=CC(F)(F)F.O=c1[nH]ooc1=O >> O=c1oonc1OCCC(F)(F)F  23.0 ± 0.9  -29.6 ± 0.9
C[C@@]12C(=N)N[C@@H]1C[C@H]2N >> CC1=CCC1N.N=C=N  60.8 ± 0.7  17.5 ± 0.6
C[C@@]12C(=N)N[C@@H]1C[C@H]2N >> C[C@@]12C(N)=N[C@@H]1C[C@H]2N  60.8 ± 0.6  1.9 ± 0.6
C[C@@]12C(=N)N[C@@H]1C[C@H]2N >> C[C@@]1(C(=N)N)C=C[C@H]1N  65.4 ± 0.6  -1.9 ± 0.6
C[C@@]12C(=N)N[C@@H]1C[C@H]2N >> CC1(C#N)[C@H](N)C[C@H]1N  74.9 ± 0.6  -16.7 ± 0.7
C[C@@]12C(=N)N[C@@H]1C[C@H]2N >> C[C@H]1C(=N)N[C@@H]1CC=N  84.4 ± 0.7  -8.4 ± 0.6
C[C@@]12C(=N)N[C@@H]1C[C@H]2N >> C[C@@H]1[C@H](N)C[C@H]1NC#N  87.2 ± 0.7  -6.7 ± 0.6
C[C@@]12C(=N)N[C@@H]1C[C@H]2N >> C[C@H]1NC(=N)[C@@]1(C)C=N  90.4 ± 0.6  -10.2 ± 0.6
CNO[C@@](C)(N)ON[C@@H](N)O >> CNO[C@@](C)(N)O[N-][C@@H]([NH3+])O  54.6 ± 0.8  47.2 ± 0.8
CNO[C@@](C)(N)ON[C@@H](N)O >> CNOC(C)(N)O/N=C\O.N  56.6 ± 0.8  3.5 ± 0.8
CNO[C@@](C)(N)ON[C@@H](N)O >> CNOC(C)(N)ONC=N.O  63.7 ± 0.8  11.5 ± 0.8
CC1CC(=O)C(=O)C1=O >> C=CC(=O)C(=O)C(=C)O  69.1 ± 0.4  12.5 ± 0.4
CC1CC(=O)C(=O)C1=O >> C=CCC(=O)C(O)=C=O  69.5 ± 0.4  20.6 ± 0.4
CC1CC(=O)C(=O)C1=O >> C=C(C)C(=O)C(=O)C=O  71.0 ± 0.4  14.6 ± 0.4
CC1CC(=O)C(=O)C1=O >> CC1C=C(O)C(=O)C1=O  72.3 ± 0.4  -6.3 ± 0.4
CC1CC(=O)C(=O)C1=O >> CC1=C(O)C(=O)C(=O)C1  73.9 ± 0.4  -10.4 ± 0.4
CC1CC(=O)C(=O)C1=O >> CC(C=C=O)C(O)=C=O  77.3 ± 0.4  32.0 ± 0.4
CC1CC(=O)C(=O)C1=O >> CC(=C=O)CC(O)=C=O  78.3 ± 0.4  32.8 ± 0.4
C=CC(F)(F)F.CC(F)(S)CF >> C[C@@H](S[C@@](C)(F)CF)C(F)(F)F  50.4 ± 0.9  -22.8 ± 0.8
C=CC(F)(F)F.CC(F)(S)CF >> C[C@@H](S[C@](C)(F)CF)C(F)(F)F  50.5 ± 2.2  -24.7 ± 0.8
C=CC(F)(F)F.CC(F)(S)CF >> CC(F)(CF)SCCC(F)(F)F  51.0 ± 0.9  -24.2 ± 0.8